Calculated start, saddle point and product (gas phase, electronic energies; from a machine-learned potential, ±0.5 kcal/mol)

CC(O)/C(Cl)=C\N → C/C=C(/Cl)C=N.O (loss of water)

Reactant (Å):
C -0.3 -1.2 1.3
C -0.7 -0.7 -0.0
O -1.5 0.5 0.2
C 0.4 -0.3 -0.9
Cl 0.9 -1.6 -2.0
C 1.2 0.8 -0.9
N 1.0 1.8 0.0
H 0.3 -0.4 1.9
H 0.3 -2.1 1.2
H -1.2 -1.4 1.9
H -1.3 -1.4 -0.5
H -1.9 0.8 -0.6
H 2.0 0.9 -1.5
H 1.3 2.7 -0.3
H 0.1 1.9 0.4

Transition state (Å), 42 kcal/mol above it:
C -0.2 -0.9 1.5
C -0.4 -0.8 -0.0
O -1.5 0.7 0.1
C 0.6 -0.5 -0.9
Cl 0.7 -1.4 -2.4
C 1.2 0.7 -0.8
N 0.7 1.6 -0.0
H 0.5 -0.2 1.8
H 0.2 -1.9 1.7
H -1.1 -0.8 2.0
H -1.2 -1.6 -0.4
H -1.9 0.8 -0.8
H 2.1 0.9 -1.5
H 1.3 2.5 0.0
H -0.6 1.3 0.1

Product (Å), at 6 kcal/mol:
C -0.2 -1.0 1.3
C 0.0 -1.5 -0.1
O -2.0 1.5 0.8
C 0.7 -0.8 -1.1
Cl 0.9 -1.5 -2.7
C 1.3 0.6 -1.0
N 0.8 1.5 -0.3
H 0.5 -0.2 1.6
H 0.0 -1.9 2.0
H -1.2 -0.7 1.4
H -0.3 -2.4 -0.4
H -2.5 2.1 0.2
H 2.2 0.7 -1.5
H 1.4 2.3 -0.3
H -1.1 1.6 0.4

Changing bonds at start, saddle and product (Å; atoms numbered as listed): C2-O3 1.43, 1.86, 3.70; N7-H15 1.01, 1.36, 1.98; O3-H15 2.13, 1.15, 0.97


C=C(O)CN → N[C@@H]1C[C@@H]1O

Reactant (Å):
C -0.6 0.9 1.4
C 0.1 0.5 0.4
O 0.9 1.4 -0.3
C 0.2 -0.9 -0.1
N -0.2 -0.9 -1.5
H -0.7 1.9 1.8
H -1.2 0.1 2.0
H 0.7 2.3 -0.0
H -0.4 -1.5 0.5
H 1.3 -1.2 0.0
H 0.3 -0.3 -2.1
H -0.0 -1.9 -1.9

Transition state (Å), 71 kcal/mol above it:
C -0.5 0.9 1.5
C 0.2 0.4 0.4
O 0.9 1.3 -0.5
C -0.1 -0.9 -0.3
N -0.2 -1.0 -1.6
H 0.0 1.5 2.2
H -1.4 0.3 1.8
H 0.4 2.1 -0.3
H -0.3 -1.8 0.4
H 1.1 -0.4 0.7
H 0.1 -0.2 -2.1
H -0.0 -1.9 -2.0

Product (Å), at 15 kcal/mol:
C -0.5 0.4 1.1
C 0.8 0.5 0.3
O 0.9 1.3 -0.8
C -0.1 -0.7 0.1
N -0.7 -0.9 -1.1
H -0.4 0.2 2.1
H -1.3 1.0 0.7
H 0.7 2.2 -0.5
H 0.3 -1.7 0.6
H 1.7 0.3 0.9
H -0.2 -0.5 -1.9
H -1.0 -1.8 -1.3

Changing bonds at start, saddle and product (Å; atoms numbered as listed): C4-H10 1.10, 1.61, 2.22; C1-C4 2.51, 2.52, 1.51; C2-H10 2.10, 1.21, 1.08


N#CCC/C(O)=C\F → N=C1CCC(=O)C1F

Reactant (Å):
C 0.0 -1.8 1.0
C 0.1 -1.0 0.0
O -0.5 -1.4 -1.2
C 0.8 0.3 0.1
F 0.7 -1.6 2.2
C -0.1 1.5 0.3
C -1.1 1.6 -0.8
N -1.9 1.5 -1.6
H -0.5 -2.8 1.0
H -1.0 -0.6 -1.6
H 1.5 0.3 0.9
H 1.4 0.4 -0.9
H 0.5 2.5 0.3
H -0.6 1.5 1.2

Transition state (Å), 62 kcal/mol above it:
C -0.6 -1.2 0.9
C 0.2 -1.0 -0.2
O -0.1 -1.4 -1.4
C 1.2 0.2 0.0
F -0.3 -0.8 2.1
C 0.2 1.3 0.5
C -1.0 0.8 -0.2
N -1.5 0.6 -1.3
H -1.5 -1.9 0.8
H -1.3 -0.4 -1.6
H 1.9 0.1 0.8
H 1.6 0.5 -0.9
H 0.4 2.3 0.1
H 0.0 1.4 1.5

Product (Å), at -5 kcal/mol:
C -0.8 -1.0 0.2
C 0.7 -1.1 -0.3
O 1.2 -2.1 -0.7
C 1.4 0.2 -0.0
F -0.8 -1.3 1.6
C 0.3 1.2 0.3
C -1.0 0.5 0.1
N -2.1 1.1 -0.3
H -1.4 -1.7 -0.3
H -2.8 0.4 -0.5
H 2.1 0.1 0.7
H 1.9 0.5 -1.0
H 0.3 2.1 -0.3
H 0.3 1.5 1.4

Bond lengths, start to saddle to product (Å; atoms in order): O3-H10 0.96, 1.61, 4.73; C1-C7 4.03, 2.34, 1.51; N8-H10 2.36, 1.11, 1.02